Easiest reactions found, calculated (electronic energies, gas phase; reactants and products apart; closed-shell steps only)

C=C/C(O)=C(/C)N=C=CC

| product | reaction energy (kcal/mol) | barrier (kcal/mol) |
|---|---|---|
| C/C=C1/CC=C(O)C(C)=N1 | -30.3 ± 0.7 | 22.5 ± 0.7 |
| C=C=C(O)C=C.CCC#N | 12.4 ± 0.7 | 61.3 ± 0.7 |
| C=CC(O)/C(C)=N/C#CC | 10.8 ± 0.7 | 91.7 ± 0.7 |

C=C(O)C1OCCO1

| product | reaction energy (kcal/mol) | barrier (kcal/mol) |
|---|---|---|
| CC(=O)C1OCCO1 | -8.5 ± 0.3 | 61.7 ± 0.3 |
| C[C@]1(O)[C@H]2OC[C@@H]1O2 | 8.6 ± 0.3 | 71.0 ± 2.0 |
| O[C@]12C[C@H]1OCCO2 | 14.8 ± 0.3 | 73.5 ± 0.3 |
| C=C(O)C=O.CC=O | 1.2 ± 0.3 | 78.2 ± 0.3 |
| C#CC1OCCO1.O | 34.0 ± 0.3 | 83.9 ± 0.3 |
| OCCOC1C=C1O | 45.2 ± 0.3 | 92.1 ± 0.4 |

CNN/C(C)=N/OC

| product | reaction energy (kcal/mol) | barrier (kcal/mol) |
|---|---|---|
| C=N.CONC(C)=N | 3.5 ± 0.6 | 46.8 ± 0.6 |

N[C@H]1CO[C@]2(O)S[C@]12S

| product | reaction energy (kcal/mol) | barrier (kcal/mol) |
|---|---|---|
| NC1COC(=O)C1(S)S | -25.9 ± 0.7 | 7.5 ± 0.6 |
| N[C@H]1CO[C@]1(O)C(=S)S | 1.5 ± 0.6 | 35.5 ± 0.7 |
| N[C@@H](CO)[C@@]1(S)SC1=O | -0.6 ± 0.7 | 44.2 ± 0.6 |
| NC1=C(S)C(O)(S)OC1 | -14.6 ± 0.6 | 44.7 ± 0.6 |

C[C@H]1CC[C@@H](C2CCC2)C1

| product | reaction energy (kcal/mol) | barrier (kcal/mol) |
|---|---|---|
| C=C.C=C[C@@H]1CC[C@H](C)C1 | 22.2 ± 0.4 | 69.7 ± 2.0 |

CC(=O)[C@H]1CC[C@@H](B(O)O)C1

| product | reaction energy (kcal/mol) | barrier (kcal/mol) |
|---|---|---|
| C=C(O)[C@H]1CC[C@@H](B(O)O)C1 | 19.7 ± 0.8 | 76.4 ± 0.8 |
| C/C(O)=C1/CCC(B(O)O)C1 | 16.4 ± 0.8 | 79.0 ± 0.8 |
| C.O=C1OB(O)[C@@H]2CC[C@H]1C2 | 4.5 ± 0.8 | 80.2 ± 0.8 |
| C=C=O.OB(O)C1CCCC1 | 35.8 ± 0.8 | 97.4 ± 0.8 |
| C[C]O.OB1O[C@H]2CC[C@@H]1C2 | 83.3 ± 0.8 | 121.9 ± 0.8 |

O=NC1NCCS1

| product | reaction energy (kcal/mol) | barrier (kcal/mol) |
|---|---|---|
| O[N-]C1[NH+]=CCS1 | 34.6 ± 0.5 | 35.8 ± 0.5 |
| O/N=C\NCC=S | -0.5 ± 0.5 | 39.3 ± 0.5 |
| O=[N+]1CCNC1[S-] | 17.6 ± 0.5 | 62.1 ± 0.5 |
| O/N=C1\NCCS1 | -23.3 ± 0.5 | 66.0 ± 0.5 |
| C=NC(N=O)SC | 19.4 ± 0.5 | 97.1 ± 0.5 |

CNC(O)CCCN

| product | reaction energy (kcal/mol) | barrier (kcal/mol) |
|---|---|---|
| CN.NCCCC=O | 12.8 ± 0.6 | 37.4 ± 0.6 |
| C/N=C\CCCN.O | 13.6 ± 0.6 | 51.5 ± 0.6 |
| CN/C=C/CCN.O | 13.4 ± 0.6 | 55.9 ± 0.6 |
| C=CCC(O)NC.N | 14.3 ± 0.6 | 74.5 ± 0.6 |
| CCCN.CNC=O | -2.1 ± 0.6 | 78.6 ± 0.6 |

C1=CC2=C(N=1)NS2

| product | reaction energy (kcal/mol) | barrier (kcal/mol) |
|---|---|---|
| N=C1N=C=CC1=S | -36.3 ± 2.1 | 11.9 ± 2.1 |

CO/C(F)=C/F.ClC1CNC1

| product | reaction energy (kcal/mol) | barrier (kcal/mol) |
|---|---|---|
| COC(F)(CF)N1CC(Cl)C1 | -37.7 ± 0.8 | 40.4 ± 0.8 |

CC(C)(C)[C@H]1CC[C@H](O)C1

| product | reaction energy (kcal/mol) | barrier (kcal/mol) |
|---|---|---|
| CCC(CC=O)C(C)(C)C | 8.1 ± 0.4 | 85.0 ± 0.4 |
| CC(C)(C)[C@H]1CCC[C@@H]1O | 0.1 ± 0.4 | 97.8 ± 0.4 |

CCC1(O)CC(=O)C1=C=O

| product | reaction energy (kcal/mol) | barrier (kcal/mol) |
|---|---|---|
| C=C(O)CC.O=C=C=C=O | 10.6 ± 0.4 | 40.4 ± 0.5 |
| C/C=C(\O)CC(=O)C#CO | 28.9 ± 0.4 | 53.7 ± 0.4 |
| C=C.O=CC1=C(O)CC1=O | 21.2 ± 0.4 | 69.8 ± 0.4 |
| CCC1(O)C=C(O)C1=C=O | 20.0 ± 0.4 | 86.9 ± 0.4 |
| CC.O=C=C1C(=O)CC1=O | 8.1 ± 0.4 | 88.9 ± 0.4 |